Calculated barriers (gas phase, electronic energies; closed-shell steps only; machine-learned potential)

reaction, barrier (kcal/mol)
C=C[C@H](ON)[C@H]1OCNS1 >> C/C=C/C1OCNS1.N=O  47.8 ± 0.7
C=C[C@H](ON)[C@H]1OCNS1 >> C[C@H]1[C@H](ON)[C@H]2OCN1S2  77.7 ± 0.8
CNC1(C)OCC(=O)CN1C >> C/N=C(/C)N(C)CC(=O)CO  57.9 ± 0.8
CNC1(C)OCC(=O)CN1C >> C/N=C(\C)OCC(=O)CNC  65.5 ± 0.8
CNC1(C)OCC(=O)CN1C >> C=C(NC)OCC(=O)CNC  71.4 ± 0.8
CNC1(C)OCC(=O)CN1C >> C.C/N=C1\OCC(=O)CN1C  77.5 ± 0.8
C[C@H]1C(Cl)=C2C=C[C@]21C >> CC1=CC=C=C(Cl)C1C  25.5 ± 0.6
C[C@H]1C(Cl)=C2C=C[C@]21C >> C/C=C(\Cl)C1=C(C)C=C1  27.8 ± 0.7
C[C@H]1C(Cl)=C2C=C[C@]21C >> C[C@@]12CC=C1[C@]1(Cl)C[C@H]21  59.1 ± 2.1
C[C@H]1C(Cl)=C2C=C[C@]21C >> C[C@@H]1C=C2C(Cl)=C[C@@]21C  62.8 ± 0.6